Easiest reactions found, calculated (gas phase, no zero-point energy; reactants and products apart; from a machine-learned potential)

product, barrier, reaction energy (kcal/mol)

Start: CC1C=NC=N1.CNSN=S
CNSN1SN2C=N[C@@H]1[C@@H]2C	18.4 ± 2.1	-7.5 ± 2.1
CNSN(S)C1N=CC(C)=N1	26.6 ± 2.2	-23.4 ± 2.1
Start: C=C(C)[SiH2]C(C)O
CC(C)=[SiH2].CC=O	47.9 ± 0.5	34.0 ± 0.5
C=C(C)[SiH](O)CC	55.5 ± 0.5	-46.5 ± 0.5
C=C[SiH2]C(=C)C.O	67.2 ± 0.5	9.3 ± 0.5
C[C@@H]1CO[C@@H](C)[SiH2]1	68.3 ± 0.5	-6.3 ± 0.5
Start: S=CC1CCC1=S
S=C=CC/C=C\S	35.8 ± 0.5	2.4 ± 0.5
C1=C2CCC2SS1	46.6 ± 2.1	-8.2 ± 0.5
S=C1CC/C1=C\S	54.6 ± 0.5	-5.2 ± 0.5
S=CC1CC=C1S	57.0 ± 0.5	5.4 ± 0.5
SC12CCC1=CS2	63.9 ± 0.5	22.3 ± 0.5
Start: C=C(F)C(CC)(OC)OC
C=O.CC/C(OC)=C(\C)F	52.9 ± 0.7	12.2 ± 0.7
C=C(F)C(=O)CC.COC	70.7 ± 0.7	3.7 ± 0.7
C=C(F)/C(=C\C)OC.CO	72.9 ± 0.7	16.6 ± 0.7
CC/C(OC)=C(\F)COC	73.6 ± 0.7	5.5 ± 0.7
C#CC(CC)(OC)OC.F	75.2 ± 0.7	25.5 ± 0.7
C=CF.CC=C(OC)OC	84.7 ± 0.7	22.0 ± 0.7
COC1(OC)[C@@H](C)[C@@]1(C)F	84.8 ± 2.1	4.7 ± 0.7
COC1(OC)CCCC1F	118.8 ± 0.7	-20.5 ± 0.7